Calculated reactions, lowest barriers found (gas phase, electronic energies; from a machine-learned potential, ±0.6 kcal/mol)

reaction, barrier, reaction energy (kcal/mol)
C/C=N\C(F)=C\CC>>C=C/N=C(/F)CCC  37  -6